Easiest reactions found, calculated (electronic energies, gas phase; products apart)

# CN/C(C)=C(/C)C=C(C)C

| product | reaction energy (kJ/mol) | barrier (kJ/mol) |
|---|---|---|
| C/N=C(C)/C(C)=C\C(C)C | -1 ± 3 | 132 ± 3 |
| CNC1(C)C/C1=C\C(C)C | 102 ± 3 | 303 ± 3 |
| C.CN=C=C(C)C=C(C)C | 101 ± 3 | 434 ± 9 |

---

# C=CC1=C(F)C(=O)O1

| product | reaction energy (kJ/mol) | barrier (kJ/mol) |
|---|---|---|
| C=CC(=O)C(F)=C=O | -17 ± 2 | 26 ± 2 |
| C=CC#CF.O=C=O | -2 ± 2 | 211 ± 3 |
| C=C1C=C(F)C(=O)O1 | -150 ± 2 | 334 ± 2 |